Easiest reactions found, calculated (gas phase, electronic energies; reactants and products apart; closed-shell steps only; from a machine-learned potential)

[BH3-][O+]=S(=O)(Cl)CC(C)(C)C
- BOS(=O)CC(C)(C)C.Cl: energy change -32.3 ± 0.7 kcal/mol, Ea = 34.0 ± 0.7 kcal/mol  (loss of hydrogen chloride)
- Cl.[BH3-][O+]=S(=O)=CC(C)(C)C: energy change +34.2 ± 0.7 kcal/mol, Ea = 63.2 ± 0.7 kcal/mol  (loss of hydrogen chloride)
- [BH3-][O+]=S(O)(Cl)=CC(C)(C)C: energy change +46.7 ± 0.7 kcal/mol, Ea = 68.6 ± 0.7 kcal/mol  ([1,3] hydrogen shift)
- Cl.[BH3-][O+]=S1(=O)CC(C)(C)C1: energy change +10.1 ± 0.7 kcal/mol, Ea = 81.8 ± 0.7 kcal/mol  (loss of hydrogen chloride)
- [BH3-][O+]=S(=O)(CCl)C(C)(C)C: energy change +0.7 ± 0.7 kcal/mol, Ea = 90.5 ± 0.7 kcal/mol

---

C=C(N)C(=O)F
- C=C=N.F.[C-]#[O+]: energy change +38.1 ± 0.4 kcal/mol, Ea = 64.7 ± 0.5 kcal/mol
- N=C1CC1(O)F: energy change +49.1 ± 0.4 kcal/mol, Ea = 67.3 ± 0.4 kcal/mol
- CC(=N)C(=O)F: energy change +0.3 ± 0.4 kcal/mol, Ea = 70.5 ± 0.4 kcal/mol  ([1,3] hydrogen shift)
- NC1=C(F)OC1: energy change +48.5 ± 0.4 kcal/mol, Ea = 71.9 ± 0.4 kcal/mol  (ring closure (ring of 4))
- NC(=C=O)CF: energy change +30.0 ± 0.4 kcal/mol, Ea = 72.0 ± 0.4 kcal/mol  ([1,3] shift of a group)
- C=C1NC1(O)F: energy change +48.5 ± 0.4 kcal/mol, Ea = 73.4 ± 0.4 kcal/mol

---

N.O=C(O)Cc1ccccn1
- NC(O)(O)Cc1ccccn1: energy change +1.7 ± 0.8 kcal/mol, Ea = 40.4 ± 0.8 kcal/mol  (addition)
- NC(=O)Cc1ccccn1.O: energy change -2.0 ± 0.8 kcal/mol, Ea = 45.8 ± 0.8 kcal/mol
- NC1C=CC=C(CC(=O)O)N1: energy change +12.4 ± 0.8 kcal/mol, Ea = 60.2 ± 0.8 kcal/mol  (addition)
- NC1C=C(CC(=O)O)N=CC1: energy change +18.9 ± 0.8 kcal/mol, Ea = 67.9 ± 0.8 kcal/mol  (addition)
- N[C@@H]1C=CC=N[C@H]1CC(=O)O: energy change +20.7 ± 0.8 kcal/mol, Ea = 73.2 ± 0.8 kcal/mol  (addition)
- NC1C=NC(CC(=O)O)=CC1: energy change +19.6 ± 0.8 kcal/mol, Ea = 74.3 ± 0.8 kcal/mol  (addition)

---

C=[O+][O-].CP(C)c1ccccn1
- CP(C)C1=CC=CC2OOCN12: energy change -30.8 ± 0.8 kcal/mol, Ea = 2.1 ± 0.9 kcal/mol  ([3+2] cycloaddition)
- C=O.CP(C)(=O)c1ccccn1: energy change -127.5 ± 0.8 kcal/mol, Ea = 5.4 ± 0.8 kcal/mol  (substitution at oxygen)
- CP(C)[C@@]12N=CC=C[C@@H]1COO2: energy change -35.3 ± 0.8 kcal/mol, Ea = 6.5 ± 0.8 kcal/mol  ([3+2] cycloaddition)
- CP(C)C1=C[C@@H]2OOC[C@@H]2C=N1: energy change -33.1 ± 0.8 kcal/mol, Ea = 6.9 ± 0.8 kcal/mol  ([3+2] cycloaddition)
- CP(C)C1=C[C@@H]2COO[C@@H]2C=N1: energy change -32.2 ± 0.8 kcal/mol, Ea = 8.8 ± 0.8 kcal/mol  ([3+2] cycloaddition)
- COOc1ccnc(P(C)C)c1: energy change -48.5 ± 0.8 kcal/mol, Ea = 28.9 ± 0.8 kcal/mol  (addition)

---

NC(=O)c1ccccn1.c1c[nH]cn1
- NC(=O)C1=N[C@@H]2C=C[C@H]1[C@H]1N=CN[C@H]12: energy change +13.1 ± 1.0 kcal/mol, Ea = 37.7 ± 1.0 kcal/mol  ([4+2] cycloaddition)
- O=C(NC1N=CCN1)c1ccccn1: energy change +7.3 ± 1.0 kcal/mol, Ea = 67.4 ± 1.0 kcal/mol  (addition)

---

C=COC.OB(O)c1ccccn1
- CO[C@@H]1C[C@H]2C=C[C@@H]1C(B(O)O)=N2: energy change -3.5 ± 0.9 kcal/mol, Ea = 31.3 ± 0.9 kcal/mol  ([4+2] cycloaddition)
- CO[C@@H]1C[C@H]2C=C[C@]1(B(O)O)N=C2: energy change +0.9 ± 0.9 kcal/mol, Ea = 34.0 ± 0.9 kcal/mol  ([4+2] cycloaddition)
- CO[C@@H]1C[C@H]2C=C[C@@H]1N=C2B(O)O: energy change -2.0 ± 0.9 kcal/mol, Ea = 38.5 ± 0.9 kcal/mol  ([4+2] cycloaddition)
- CO[C@@H]1C[C@@H]2C=C[C@H]1N=C2B(O)O: energy change -2.2 ± 0.9 kcal/mol, Ea = 44.0 ± 0.9 kcal/mol  ([4+2] cycloaddition)
- C=C(OC)C1C=CCC(B(O)O)=N1: energy change +7.8 ± 0.9 kcal/mol, Ea = 62.3 ± 0.9 kcal/mol  (addition)
- CO/C=C\[C@@H]1C=C[C@@H](B(O)O)N=C1: energy change +17.4 ± 0.9 kcal/mol, Ea = 65.6 ± 0.9 kcal/mol  (addition)
- C=COCC1C=CCC(B(O)O)=N1: energy change +8.4 ± 0.9 kcal/mol, Ea = 73.0 ± 1.0 kcal/mol  (addition)